Substituent effects on [R]C#C with hydrogen sulfide (addition), computed (gas phase, electronic energies; relative to separate molecules; lowest routes found; machine-learned potential)

R = ethyl: C#CCC.S → C=C(S)CC

| R | barrier (kcal/mol) | reaction energy (kcal/mol) |
|---|---|---|
| 2-thienyl | 43 ± 2 | -35 ± 1 |
| 4-chlorophenyl | 45 ± 2 | -34 ± 1 |
| allyl | 49 ± 1 | -34 ± 1 |
| ethyl | 51 ± 1 | -34 ± 1 |
| hydroxymethyl | 52 ± 1 | -37 ± 1 |
| H | 53 ± 1 | -35 ± 1 |